Computed reactions, easiest found (electronic energies, gas phase; products apart; from a machine-learned potential, ±0.6 kcal/mol)

product, barrier, reaction energy (kcal/mol)

# CC(C)OC(C)C(=N)O
CC(C)OC(C)C(N)=O	35.2	-11.9
C=CC.CC(O)C(=N)O	70.7	19.1
C=CC(=N)O.CC(C)O	73.6	17.9
CC(C)/N=C(\O)C(C)O	87.4	-0.7
C[C@@H]1C[C@](N)(O)[C@H](C)O1	88.5	-3.4
CC(=C=N)OC(C)C.O	92.2	40.0